Calculated start, saddle point and product (electronic energies, gas phase; machine-learned potential, ±3 kJ/mol)

C/C=C1\CCC(SC)O1 → C/C=C1\CCCO1.C=S

21
reactant, positions in Å
C 3.495 -0.352 -0.463
C 2.453 -0.026 0.558
C 1.159 0.124 0.285
C 0.420 0.029 -1.022
C -0.873 0.779 -0.709
C -1.046 0.489 0.776
S -1.835 -1.123 1.114
C -3.527 -0.675 0.687
O 0.268 0.446 1.295
H 3.071 -0.442 -1.461
H 4.269 0.415 -0.494
H 3.990 -1.296 -0.229
H 2.763 0.099 1.587
H 0.210 -1.013 -1.263
H 0.979 0.469 -1.843
H -0.734 1.852 -0.846
H -1.723 0.457 -1.306
H -1.599 1.255 1.316
H -4.141 -1.551 0.876
H -3.620 -0.405 -0.363
H -3.880 0.144 1.312

21
transition state, 279 kJ/mol above the reactant
C 3.493 0.761 -0.328
C 2.364 0.494 0.612
C 1.206 -0.037 0.245
C 0.652 -0.484 -1.073
C -0.861 -0.430 -0.833
C -0.962 -0.500 0.672
S -3.735 -1.590 0.732
C -3.558 0.138 0.747
O 0.227 -0.293 1.224
H 3.232 0.513 -1.355
H 3.787 1.810 -0.295
H 4.370 0.173 -0.054
H 2.497 0.727 1.661
H 0.974 -1.506 -1.280
H 0.975 0.150 -1.893
H -1.273 0.522 -1.173
H -1.424 -1.227 -1.308
H -1.650 -1.173 1.217
H -4.016 0.639 1.597
H -3.800 0.634 -0.194
H -2.402 0.359 0.887

21
product, +106 kJ/mol relative to the reactant
C 3.567 0.593 -0.660
C 2.577 0.581 0.462
C 1.305 0.209 0.333
C 0.560 -0.261 -0.890
C -0.898 -0.058 -0.477
C -0.814 -0.307 1.020
S -4.132 -1.975 0.323
C -4.383 -0.390 0.426
O 0.449 0.234 1.412
H 3.119 0.266 -1.596
H 3.978 1.591 -0.817
H 4.408 -0.069 -0.451
H 2.911 0.888 1.445
H 0.760 -1.320 -1.068
H 0.840 0.290 -1.783
H -1.198 0.974 -0.665
H -1.592 -0.731 -0.974
H -0.838 -1.378 1.240
H -5.217 0.023 0.984
H -3.725 0.326 -0.060
H -1.581 0.190 1.606

Changing bonds at start, saddle and product (Å; atoms numbered as listed): C6–S7 1.83, 2.98, 3.78; C8–H21 1.09, 1.18, 3.09; C6–H21 2.90, 1.69, 1.09


C[C@H]1N=CN[C@@H]1Cl → CC1C=NC=N1.Cl (loss of hydrogen chloride)

14
reactant, positions in Å
C -1.495 0.509 0.845
C -0.063 -0.001 0.831
N -0.059 -1.445 0.548
C 0.334 -1.560 -0.658
N 0.631 -0.374 -1.326
C 0.749 0.627 -0.316
Cl 2.485 0.882 0.167
H -1.525 1.575 1.073
H -1.965 0.343 -0.124
H -2.066 -0.027 1.598
H 0.419 0.188 1.788
H 0.404 -2.501 -1.185
H 1.291 -0.379 -2.085
H 0.405 1.604 -0.638

14
transition state, 122 kJ/mol above the reactant
C -1.785 -0.662 0.669
C -0.270 -0.499 0.599
N 0.343 -1.443 -0.337
C 0.984 -0.742 -1.181
N 0.872 0.654 -0.950
C 0.172 0.840 0.126
Cl 2.294 2.440 0.757
H -2.018 -1.672 0.990
H -2.231 -0.496 -0.310
H -2.208 0.045 1.377
H 0.169 -0.668 1.588
H 1.565 -1.109 -2.010
H 1.496 1.404 -1.260
H -0.029 1.823 0.516

14
product, +39 kJ/mol relative to the reactant
C -1.930 -0.720 0.614
C -0.412 -0.693 0.743
N 0.232 -1.565 -0.235
C 1.024 -0.806 -0.890
N 1.049 0.572 -0.509
C 0.203 0.640 0.455
Cl 2.579 3.205 -1.311
H -2.290 -1.735 0.751
H -2.227 -0.374 -0.374
H -2.387 -0.078 1.365
H -0.120 -1.030 1.742
H 1.659 -1.143 -1.695
H 1.985 2.071 -1.045
H -0.010 1.572 0.963

Bond lengths, start to saddle to product (Å; atoms in order): N5–H13 1.01, 1.02, 1.85; C6–Cl7 1.82, 2.73, 3.92; Cl7–H13 2.84, 2.40, 1.31


CC#C[C@H](S)[C@@](N)(S)[SiH2]N=O → CC#C[C@H](S)[C@@]([NH3+])([S-])[SiH2]N=O ([1,3] hydrogen shift)

21
reactant, positions in Å
C -2.062 -1.851 1.719
C -1.363 -1.347 0.544
C -0.800 -0.904 -0.429
C -0.037 -0.286 -1.504
S 0.811 -1.540 -2.531
C 0.933 0.769 -0.895
N 2.075 0.242 -0.182
S 1.496 1.795 -2.302
Si 0.008 1.937 0.262
N -0.160 1.069 1.887
O -1.173 1.380 2.504
H -2.142 -1.063 2.468
H -3.063 -2.186 1.456
H -1.521 -2.687 2.158
H -0.720 0.220 -2.190
H 1.025 -2.402 -1.530
H 1.773 -0.290 0.628
H 2.612 -0.366 -0.793
H 2.378 2.500 -1.585
H 0.855 3.101 0.568
H -1.317 2.306 -0.262

21
transition state, 117 kJ/mol above the reactant
C -1.697 -2.052 1.889
C -1.134 -1.494 0.666
C -0.692 -0.986 -0.337
C -0.134 -0.254 -1.464
S 0.845 -1.347 -2.580
C 0.733 0.914 -0.977
N 2.050 0.487 -0.400
S 1.391 1.977 -2.316
Si -0.147 2.128 0.154
N -0.405 1.289 1.779
O -1.510 1.411 2.289
H -1.964 -1.246 2.571
H -2.591 -2.633 1.670
H -0.978 -2.700 2.386
H -0.936 0.170 -2.067
H 0.508 -2.475 -1.945
H 2.088 0.412 0.613
H 2.313 -0.404 -0.830
H 2.491 1.427 -1.197
H 0.784 3.198 0.537
H -1.412 2.573 -0.448

21
product, +48 kJ/mol relative to the reactant
C -1.359 -2.076 2.031
C -0.943 -1.520 0.748
C -0.642 -1.014 -0.307
C -0.223 -0.252 -1.476
S 0.745 -1.279 -2.669
C 0.636 0.955 -1.074
N 1.858 0.381 -0.360
S 1.165 1.966 -2.436
Si -0.203 2.287 -0.070
N -0.451 1.517 1.595
O -1.561 1.574 2.111
H -1.548 -1.265 2.735
H -2.271 -2.657 1.919
H -0.588 -2.721 2.444
H -1.084 0.139 -2.014
H 0.394 -2.440 -2.100
H 1.619 -0.046 0.539
H 2.249 -0.324 -1.000
H 2.533 1.135 -0.254
H 0.754 3.340 0.297
H -1.481 2.697 -0.663

Changing bonds at start, saddle and product (Å; atoms numbered as listed): S8–H19 1.34, 1.66, 2.71; N7–H19 2.68, 1.31, 1.02